Computed activation energies (electronic energies, gas phase; ±0.03 eV)

reactant: C=[C:1]1[C@H]([SH:2])[Si@@H:3]1NC
product: C=[CH:1][C@@H]1[S:2][Si@@H:3]1NC
bonds: broken C1-Si3, S2-H4; formed C1-H4, S2-Si3
barrier: 1.62 eV